Isomers, calculated energies in eV (gas phase, no zero-point energy; best shapes found; ±0.014 eV)

| isomer | energy |
|---|---|
| C=C1CCC[C@@H]2C[C@H]12 | 0.00 |
| C=C1[C@@H](C)C[C@H]2C[C@@H]12 | 0.11 |
| C=C(/C=C/C)C1CC1 | 0.65 |
| C=C/C=C(\C)C1CC1 | 0.66 |
| C=CCC(=C)C1CC1 | 0.90 |
| C=C(C1CC1)C1CC1 | 1.14 |